Computed reactant, transition state and product (gas phase, electronic energies; ±0.6 kcal/mol)

CSN(C)/N=C(\O)CCl → C/N=N/C(=O)CCl.CS (loss of methanethiol)

18
reactant, positions in Å
C -0.769 -2.188 0.127
S -0.676 -1.253 -1.414
N 0.596 -0.145 -1.149
C 1.922 -0.754 -1.233
N 0.558 0.660 0.003
C -0.499 1.329 0.271
O -1.674 1.338 -0.371
C -0.459 2.226 1.460
Cl -0.579 3.939 0.965
H -0.974 -1.527 0.964
H 0.145 -2.749 0.300
H -1.599 -2.882 0.003
H 2.658 0.045 -1.221
H 1.987 -1.300 -2.171
H 2.121 -1.427 -0.396
H -1.686 0.601 -1.007
H 0.480 2.095 1.981
H -1.302 2.035 2.117

18
transition state, 30.0 kcal/mol above the reactant
C -0.629 -2.127 0.157
S -0.650 -1.421 -1.491
N 0.682 0.212 -1.193
C 1.998 -0.434 -1.291
N 0.543 0.706 0.029
C -0.682 1.214 0.287
O -1.725 0.953 -0.351
C -0.755 2.085 1.511
Cl -0.425 3.773 1.028
H -0.145 -1.400 0.819
H -0.069 -3.056 0.143
H -1.647 -2.302 0.495
H 2.735 0.366 -1.273
H 2.057 -0.970 -2.234
H 2.193 -1.103 -0.450
H -1.478 -0.323 -1.126
H -0.001 1.807 2.239
H -1.752 2.058 1.933

18
product, +9.7 kcal/mol relative to the reactant
C -0.657 -2.630 -0.225
S -0.791 -2.121 -1.955
N 0.774 0.840 -0.866
C 2.069 0.292 -1.242
N 0.505 0.664 0.333
C -0.812 1.116 0.687
O -1.801 0.586 0.256
C -0.838 2.166 1.767
Cl 0.177 3.555 1.327
H 0.016 -1.978 0.326
H -0.250 -3.638 -0.228
H -1.633 -2.643 0.249
H 2.651 1.096 -1.688
H 1.877 -0.457 -2.009
H 2.588 -0.145 -0.389
H -1.322 -0.919 -1.708
H -0.447 1.751 2.692
H -1.858 2.505 1.903

Bond lengths, start to saddle to product (Å; atoms in order): S2–N3 1.71, 2.13, 3.52; O7–H16 0.97, 1.51, 2.52; S2–H16 2.15, 1.42, 1.34